CC#C/C=C/C#N with 10 partners: lowest computed barriers found (electronic energies, gas phase; relative to separate molecules; closed-shell steps only)

- methylborane → CB/C(C)=C/C=C/C#N (barrier -2.7 ± 0.7 kcal/mol, reaction energy -49.8 ± 0.6 kcal/mol)
- phosphaethene → CC1=C=CC(C#N)CP1 (barrier 12.8 ± 0.7 kcal/mol, reaction energy -24.4 ± 0.6 kcal/mol)
- hydrogen bromide → CC#C/C=C/C(=N)Br (barrier 29.9 ± 0.6 kcal/mol, reaction energy -6.8 ± 0.6 kcal/mol)
- 1,3-butadiene → C=C[C@H]1C[C@@H](C#N)C=C=C1C (barrier 30.0 ± 0.8 kcal/mol, reaction energy -11.0 ± 0.8 kcal/mol)
- vinyl alcohol → CC1=C=C[C@H](C#N)C[C@H]1O (barrier 33.5 ± 0.7 kcal/mol, reaction energy -10.3 ± 0.7 kcal/mol)
- phosphine → CC=C=CC(P)C#N (barrier 39.8 ± 2.1 kcal/mol, reaction energy -17.9 ± 0.6 kcal/mol)
- hydrogen chloride → CC=C=CC(Cl)C#N (barrier 40.1 ± 0.6 kcal/mol, reaction energy -6.7 ± 0.6 kcal/mol)
- phenol → CC1=C=C[C@H](C#N)[C@]2(O)C=CC=C[C@H]12 (barrier 42.8 ± 1.0 kcal/mol, reaction energy 23.0 ± 1.0 kcal/mol)
- hydrazine → CC=C=CC(C#N)NN (barrier 47.4 ± 0.7 kcal/mol, reaction energy -13.3 ± 0.6 kcal/mol)
- acetic acid → CC1=C=C[C@H](C#N)[C@@](C)(O)O1 (barrier 47.6 ± 0.8 kcal/mol, reaction energy 18.8 ± 0.8 kcal/mol)